Isomers by computed energy, kcal/mol (gas phase, electronic energies; best shapes found)

CC(C)C(C)C(=O)OCO  0.0
C[C@@H](CO)[C@@H](C)CC(=O)O  0.0
CCC(C)CC(=O)OCO  4.6 ± 0.4
C[C@H]1C[C@](O)(OCO)[C@@H]1C  28.1 ± 0.4

C/C(F)=C1/SCCC1C  0.0
CC1=C(F)SCCC1C  2.5 ± 0.6
C=C[C@H](C)C(=S)[C@H](C)F  19.8 ± 0.6

CC1=CC(C)(O)CS1  0.0
CC#CC(C)(O)CS  32.5 ± 0.6
CC(O)=C=C(C)CS  33.3 ± 0.6
C/C=C1/OC1(C)CS  39.1 ± 0.6

C=C1N=CCC1(C)N  0.0
C/C=N\C=C=C(C)N  32.1 ± 0.6
C=C[N-]C(=C)C(C)=[NH2+]  38.9 ± 2.1
C=CN1C/C1=C(/C)N  45.0 ± 0.6

CCC#CC1=C(C)CCS1  0.0
C=C1CCSC1=C=CCC  4.5 ± 0.7
CCC#C[C@]12C[C@H]1CCS2  14.0 ± 0.7
CCC#CC(=S)C1(C)CC1  23.1 ± 0.7

CC1PCC=C1O  0.0
CC(P)C=C=CO  39.5 ± 0.5
C#C[C@H](O)[C@H](C)P  41.8 ± 0.5
C=C1O[C@@H]1[C@H](C)P  42.9 ± 0.5